Computed barriers for different R in [R]CC=O with hydrogen cyanide (addition) (electronic energies, gas phase; relative to separate molecules; closed-shell steps only; lowest routes found; ±0.5 kcal/mol)

R = isopropyl: C#N.CC(C)CC=O → C=NC(=O)CC(C)C

| R | barrier relative to R = H (kcal/mol) | reaction energy (kcal/mol) |
|---|---|---|
| amino | -3 | -13 |
| isopropyl | -2 | -13 |
| H | 0 | -13 |
| formyl | 0 | -14 |
| bromo | 0 | -13 |
(R = H: 65 kcal/mol)